Calculated reactions, lowest barriers found (gas phase, electronic energies; relative to separate molecules; products apart, ions in contact; closed-shell steps only; from a machine-learned potential)

# CSC1=C=NCNC1

| product | barrier (kcal/mol) | reaction energy (kcal/mol) |
|---|---|---|
| C=C(C#N)SC.C=N | 9.1 ± 0.6 | -16.3 ± 0.6 |
| C=N.C=NC#CSC | 34.1 ± 0.6 | 22.8 ± 0.6 |
| C=NCNC#CSC | 51.3 ± 0.6 | 3.0 ± 0.6 |
| CC1=NCNCC1=S | 52.4 ± 0.6 | -42.2 ± 0.6 |

# C=C1C=CC(=[NH2+])C=C1

| product | barrier (kcal/mol) | reaction energy (kcal/mol) |
|---|---|---|
| [NH2+]=C1C=CCC2=CC12 | 83.2 ± 2.1 | 53.6 ± 0.6 |
| CC1=C=CC(=[NH2+])C=C1 | 86.8 ± 0.6 | 57.0 ± 2.1 |
| [CH2+]C1=CCC(=N)C=C1 | 87.6 ± 0.6 | 59.6 ± 0.6 |
| C[C+]1C=CC(=N)C=C1 | 108.1 ± 0.6 | 37.9 ± 0.6 |
| [NH2+]=C1CC2=CC1C=C2 | 127.6 ± 2.1 | 101.4 ± 2.1 |

# C1CC2(CCO2)CN1

| product | barrier (kcal/mol) | reaction energy (kcal/mol) |
|---|---|---|
| C=C1CCNC1.C=O | 56.6 ± 0.6 | 14.2 ± 0.6 |
| C=C.O=C1CCNC1 | 66.0 ± 0.6 | 4.0 ± 0.6 |
| C=NCC1(C)CCO1 | 81.8 ± 2.1 | 9.3 ± 0.6 |
| [CH-]1C[OH+]C12CCNC2 | 91.1 ± 0.6 | 87.7 ± 0.6 |

# OC(CCl)N=S.[C-]#[N+]NC=O

| product | barrier (kcal/mol) | reaction energy (kcal/mol) |
|---|---|---|
| [O-]/C=N\N=C=[S+]NC(O)CCl | 11.4 ± 2.1 | -35.4 ± 2.1 |
| N#COC(CCl)N=S.N=CO | 23.5 ± 2.1 | -26.3 ± 2.1 |

# C=CN(SN)C(=C)CC

| product | barrier (kcal/mol) | reaction energy (kcal/mol) |
|---|---|---|
| C=C/N=C(/C)CC.N=S | 36.0 ± 0.7 | 32.6 ± 0.6 |
| C=C(CC)/N=C/C.N=S | 37.9 ± 0.6 | 31.5 ± 0.6 |
| C=C[N-]C(=C)CC.[NH2+]=S | 45.7 ± 2.1 | 40.2 ± 2.1 |
| C#CCC.C/C=N/SN | 70.5 ± 0.6 | 30.7 ± 0.6 |
| C#CCC.C/C=N\SN | 74.4 ± 0.6 | 31.1 ± 0.6 |

# CCC/C(CO)=C(/F)CN

| product | barrier (kcal/mol) | reaction energy (kcal/mol) |
|---|---|---|
| C=C(F)/C(=C\CC)CO.N | 63.6 ± 0.7 | 13.2 ± 0.7 |
| C=O.CCC/C=C(/F)CN | 89.9 ± 0.7 | 19.7 ± 0.7 |